Loss of propene, calculated barrier and reaction energy (gas phase, no zero-point energy; products apart; closed-shell steps only; machine-learned potential)

(barrier, reaction energy; kJ/mol)
C=CCC(C)OC(=C)C | C=CC.C=CCC(C)=O | 409 ± 2 | 33 ± 2
CCCC(C)=C=C=NS | C=CC.CC#C/C=N\S | 211 ± 3 | 68 ± 3
C/C=C/OC(N=C(C)C)SC | C=CC.CSC(=O)N=C(C)C | 290 ± 3 | -48 ± 3
C=CCC(C)(N)BN | C=CC.CC(=N)BN | 188 ± 2 | 69 ± 2
CCCSCC(=O)CC | C=CC.CCC(=O)CS | 331 ± 3 | 102 ± 3
C#CN(CC=C)CN=C | C#C/N=C\N=C.C=CC | 233 ± 3 | 41 ± 3